[R]C=CCCl with phosphaethene (addition): calculated barriers against R (gas phase, electronic energies; relative to separate molecules; lowest routes found; ±2 kJ/mol)

R = 2-thienyl: C=P.ClC/C=C\c1cccs1 → PCC(/C=C/Cl)c1cccs1

R,barrier / kJ/mol,reaction energy / kJ/mol
methoxymethyl,95,-105
H,92,-106
2-thienyl,106,-86
fluoro,97,-112
mercapto,105,-96
chloro,100,-108
fluoromethyl,88,-108